[1,4] hydrogen shift, calculated (gas phase, no zero-point energy; closed-shell steps only)

(barrier, reaction energy; kcal/mol)
CC/C(C)=C(/CCO)SN>>CCC(C)C(CCO)=S=N  79.4 ± 0.7  20.3 ± 0.7
C#CN1COC1>>C=[C-][N+]1=COC1  59.3 ± 0.4  29.4 ± 0.4
CCC(=O)C1=C=CC(N)=C1>>C/C=C(\[O-])C1=CC(=[NH2+])C=C1  17.9 ± 2.1  -28.2 ± 2.2
C#CC(=N)/C(=C\CS)N=C>>[CH]/N=C(/CCS)C(=N)C#C  58.4 ± 0.7  20.8 ± 0.7
C[C@H]1C=CCN[C@@H]1N=O>>C[C@H]1C=CC=[NH+][C@@H]1N[O-]  33.9 ± 2.1  17.0 ± 2.1
C/C=C/CC#CN1CP1>>C/C=C/C/C=[C-]\[N+]1=PC1  46.6 ± 0.6  13.2 ± 0.7
NC1C(=O)C=CC(=O)C1=[N+]([O-])[O-]>>NC1=C(N([O-])O)C(=O)C=CC1=O  32.8 ± 0.8  12.5 ± 2.2
CN(N)C=C=S>>C=[N+](N)/C=C/[S-]  32.4 ± 0.4  5.3 ± 0.4
CC(N)/C(O)=C(/CO)N(N)P>>C[C@H](N)[C@H](O)/C(CO)=[N+](/[NH-])P  74.9 ± 0.8  18.3 ± 0.8
CC(=O)C1C=C=NCC1>>C=C([O-])C1CC#[N+]CC1  56.1 ± 2.1  28.3 ± 2.1
CCC=C=CN(N)P>>CC/C=C/[CH-][N+](N)=P  21.1 ± 0.6  -7.2 ± 0.6
C/C(O)=C(/[S-])C#[O+]>>C=C(O)C(=S)C=O  45.8 ± 2.1  0.2 ± 0.5